Easiest reactions found, calculated (gas phase, no zero-point energy; relative to separate molecules; products apart, ions in contact; closed-shell steps only; from a machine-learned potential)

reactant: COC(=O)CC(=O)OC(=O)CC(F)F
product: COC(=O)C=C=O.O=C(O)CC(F)F
barrier: 35.6 ± 1.0 kcal/mol
reaction energy: 20.1 ± 1.0 kcal/mol

reactant: COC(=O)CC(=O)OC(=O)CC(F)F
product: COC(=O)CC(=O)OC(=O)/C=C/F.F
barrier: 66.7 ± 1.0 kcal/mol
reaction energy: 19.5 ± 1.0 kcal/mol

reactant: COC(=O)CC(=O)OC(=O)CC(F)F
product: CO/C(O)=C/C(=O)OC(=O)CC(F)F
barrier: 68.0 ± 1.0 kcal/mol
reaction energy: 9.2 ± 1.0 kcal/mol

---

reactant: CC1=C(CF)CCC1
product: C=C1CCCC1(C)F
barrier: 59.7 ± 0.6 kcal/mol
reaction energy: -1.7 ± 0.6 kcal/mol

reactant: CC1=C(CF)CCC1
product: C=C1CCC=C1C.F
barrier: 69.6 ± 0.6 kcal/mol
reaction energy: 7.3 ± 0.6 kcal/mol

reactant: CC1=C(CF)CCC1
product: C[C@H]1[C@@H]2CC[C@]12CF
barrier: 106.7 ± 2.1 kcal/mol
reaction energy: 30.7 ± 0.6 kcal/mol

---

reactant: C[Si@H]1CN[C@H](N)CN1
product: C[Si@@]12CN[C@@H](CN1)N2.[H][H]
barrier: 57.4 ± 0.6 kcal/mol
reaction energy: 14.5 ± 0.6 kcal/mol

reactant: C[Si@H]1CN[C@H](N)CN1
product: C[SiH](CN)NCC=N
barrier: 58.2 ± 0.6 kcal/mol
reaction energy: 12.2 ± 0.6 kcal/mol

reactant: C[Si@H]1CN[C@H](N)CN1
product: C[SiH]1CN=CCN1.N
barrier: 61.6 ± 0.6 kcal/mol
reaction energy: 14.3 ± 0.6 kcal/mol

reactant: C[Si@H]1CN[C@H](N)CN1
product: C[Si@H]1C[NH2+][C@H](N)[CH-]N1
barrier: 68.7 ± 0.6 kcal/mol
reaction energy: 59.9 ± 0.6 kcal/mol

reactant: C[Si@H]1CN[C@H](N)CN1
product: C[SiH]1CNC=CN1.N
barrier: 73.6 ± 0.6 kcal/mol
reaction energy: 10.4 ± 0.6 kcal/mol

reactant: C[Si@H]1CN[C@H](N)CN1
product: C[SiH]1CN[C-](N)C[NH2+]1
barrier: 79.1 ± 0.6 kcal/mol
reaction energy: 76.7 ± 0.6 kcal/mol

reactant: C[Si@H]1CN[C@H](N)CN1
product: CN[SiH](C)C/N=C/N
barrier: 82.5 ± 0.7 kcal/mol
reaction energy: 5.1 ± 0.6 kcal/mol

---

reactant: CC(=O)OC(=O)Cc1ccco1
product: CC(=O)O.O=C=Cc1ccco1
barrier: 39.2 ± 0.5 kcal/mol
reaction energy: 24.7 ± 0.5 kcal/mol

reactant: CC(=O)OC(=O)Cc1ccco1
product: C=C=O.O=C(O)Cc1ccco1
barrier: 40.7 ± 0.5 kcal/mol
reaction energy: 27.4 ± 0.5 kcal/mol

reactant: CC(=O)OC(=O)Cc1ccco1
product: CC(=O)O/C(O)=C\c1ccco1
barrier: 72.1 ± 0.5 kcal/mol
reaction energy: 14.5 ± 0.5 kcal/mol

reactant: CC(=O)OC(=O)Cc1ccco1
product: CC(=O)O[C@H]1C=C2OC=C[C@H]2O1
barrier: 74.0 ± 0.5 kcal/mol
reaction energy: 38.2 ± 0.5 kcal/mol

reactant: CC(=O)OC(=O)Cc1ccco1
product: C=C(O)OC(=O)Cc1ccco1
barrier: 78.0 ± 0.5 kcal/mol
reaction energy: 19.6 ± 0.5 kcal/mol

reactant: CC(=O)OC(=O)Cc1ccco1
product: C=C1C=CC(C(=O)OC(C)=O)O1
barrier: 84.3 ± 0.5 kcal/mol
reaction energy: 16.8 ± 0.5 kcal/mol

reactant: CC(=O)OC(=O)Cc1ccco1
product: CC(=O)OC(=O)C=C=C/C=C\O
barrier: 86.5 ± 0.5 kcal/mol
reaction energy: 35.3 ± 0.5 kcal/mol

---

reactant: CC1=COSC1.CSN=C=S
product: CSN1C(=S)[C@]2(C)CSO[C@H]12
barrier: 21.7 ± 0.8 kcal/mol
reaction energy: -22.6 ± 0.8 kcal/mol

---

reactant: CCOC#CC(=N)O
product: C=C.N=C(O)C=C=O
barrier: 36.0 ± 0.6 kcal/mol
reaction energy: -15.1 ± 0.6 kcal/mol

reactant: CCOC#CC(=N)O
product: CC1OC1=C=C(N)O
barrier: 64.9 ± 0.6 kcal/mol
reaction energy: 13.0 ± 0.6 kcal/mol

reactant: CCOC#CC(=N)O
product: CCNC(O)=C=C=O
barrier: 65.0 ± 0.6 kcal/mol
reaction energy: -29.2 ± 0.6 kcal/mol

reactant: CCOC#CC(=N)O
product: C=C.N=C(O)C#CO
barrier: 66.4 ± 0.6 kcal/mol
reaction energy: 20.0 ± 0.6 kcal/mol

---

reactant: C=C1SC(C)S1.CC/C(Cl)=C\F
product: C/C=C(/Cl)[C@H](F)[C@@]1(C)S[C@@H](C)S1
barrier: 42.8 ± 0.9 kcal/mol
reaction energy: -23.4 ± 0.8 kcal/mol

---

reactant: CCC#[N+]COC
product: C=O.C=[N+]=CCC
barrier: 30.6 ± 0.5 kcal/mol
reaction energy: 11.1 ± 0.5 kcal/mol

reactant: CCC#[N+]COC
product: CC=C=NC[OH+]C
barrier: 42.5 ± 0.5 kcal/mol
reaction energy: 33.9 ± 0.5 kcal/mol

reactant: CCC#[N+]COC
product: C=O.CCC#[N+]C
barrier: 59.9 ± 0.5 kcal/mol
reaction energy: -2.6 ± 0.5 kcal/mol

---

reactant: C=C=C(F)CC.C[C@H]1SC[C@@H]1Cl
product: CC/C(F)=C1\CSC[C@H](Cl)[C@H]1C
barrier: 58.5 ± 2.2 kcal/mol
reaction energy: -54.1 ± 0.8 kcal/mol

---

reactant: NC1=C(Cl)CC=CC1
product: N[C@]12C[C@H]1CC=C2Cl
barrier: 66.5 ± 0.6 kcal/mol
reaction energy: 17.5 ± 0.6 kcal/mol

reactant: NC1=C(Cl)CC=CC1
product: [Cl-].[NH2+]=C1C=CC=CC1
barrier: 80.3 ± 0.6 kcal/mol
reaction energy: 6.0 ± 0.6 kcal/mol

reactant: NC1=C(Cl)CC=CC1
product: N=C1CC[C@H]2C[C@@]12Cl
barrier: 87.1 ± 0.6 kcal/mol
reaction energy: 11.6 ± 0.6 kcal/mol

---

reactant: C#CCC(=O)OC(=O)CC(=O)OC
product: C#CCC(=O)OC(=O)C=C=O.CO
barrier: 66.8 ± 0.6 kcal/mol
reaction energy: 34.8 ± 0.5 kcal/mol

reactant: C#CCC(=O)OC(=O)CC(=O)OC
product: C#CCC(=O)O/C(O)=C\C(=O)OC
barrier: 67.5 ± 0.5 kcal/mol
reaction energy: 11.3 ± 0.5 kcal/mol

reactant: C#CCC(=O)OC(=O)CC(=O)OC
product: C#C/C=C(/O)OC(=O)CC(=O)OC
barrier: 68.7 ± 0.5 kcal/mol
reaction energy: 10.8 ± 0.5 kcal/mol

reactant: C#CCC(=O)OC(=O)CC(=O)OC
product: COC(=O)CC(=O)Oc1ccco1
barrier: 71.6 ± 0.5 kcal/mol
reaction energy: -20.1 ± 0.5 kcal/mol

reactant: C#CCC(=O)OC(=O)CC(=O)OC
product: COC(=O)CC(=O)OC1C=C=CO1
barrier: 81.4 ± 0.5 kcal/mol
reaction energy: 50.5 ± 0.5 kcal/mol

reactant: C#CCC(=O)OC(=O)CC(=O)OC
product: C=C=CO[C]OC(=O)CC(=O)OC
barrier: 81.8 ± 0.6 kcal/mol
reaction energy: 61.7 ± 0.5 kcal/mol

reactant: C#CCC(=O)OC(=O)CC(=O)OC
product: C#CCC(=O)OC(=O)C[C]O.C=O
barrier: 109.6 ± 0.5 kcal/mol
reaction energy: 85.1 ± 0.5 kcal/mol

---

reactant: C/C=N/C(C#N)CN
product: C=N.CC/N=C/C#N
barrier: 54.6 ± 0.6 kcal/mol
reaction energy: 30.7 ± 0.6 kcal/mol

reactant: C/C=N/C(C#N)CN
product: C=N.CC/N=C\C#N
barrier: 56.0 ± 0.6 kcal/mol
reaction energy: 28.5 ± 0.6 kcal/mol

reactant: C/C=N/C(C#N)CN
product: C/C=N/C=C=N.C=N
barrier: 56.5 ± 0.6 kcal/mol
reaction energy: 49.4 ± 0.6 kcal/mol

reactant: C/C=N/C(C#N)CN
product: C=C[N-]C(C#[NH+])CN
barrier: 67.9 ± 0.6 kcal/mol
reaction energy: 67.5 ± 0.6 kcal/mol

reactant: C/C=N/C(C#N)CN
product: C=CNC(C#N)CN
barrier: 70.2 ± 0.6 kcal/mol
reaction energy: 5.5 ± 0.6 kcal/mol

reactant: C/C=N/C(C#N)CN
product: CC1N=CC(CN)=N1
barrier: 75.6 ± 0.6 kcal/mol
reaction energy: -7.1 ± 0.6 kcal/mol

reactant: C/C=N/C(C#N)CN
product: C/C=N/C1CNC1=N
barrier: 89.6 ± 0.6 kcal/mol
reaction energy: 14.2 ± 0.6 kcal/mol

reactant: C/C=N/C(C#N)CN
product: C/C=N/CC#N.C=N
barrier: 100.5 ± 0.6 kcal/mol
reaction energy: 24.4 ± 0.6 kcal/mol